Calculated reactions (gas phase, electronic energies; reactants and products apart; closed-shell steps only; from a machine-learned potential)

reactant: COC(C=[CH2:4])=[CH2:3].c1ccc([CH:1]=[CH2:2])cc1
product: COC1=C[CH2:4][CH:1](c2ccccc2)[CH2:2][CH2:3]1
bonds: formed C1-C4, C2-C3
barrier: 23.2 ± 0.6 kcal/mol
reaction energy: -41.5 ± 0.6 kcal/mol

reactant: C=Cc1ccc[cH:1][cH:2]1.COC(C=[CH2:4])=[CH2:3]
product: C=CC1=CC=C[C@H:1]2[C@@H:2]1[CH2:4]C=C(OC)[CH2:3]2
bonds: formed C1-C3, C2-C4
barrier: 37.7 ± 0.6 kcal/mol
reaction energy: -7.8 ± 0.6 kcal/mol

reactant: C=Cc1cc[cH:2][cH:1]c1.COC(C=[CH2:4])=[CH2:3]
product: C=CC1=C[C@H:1]2[C@@H:2](C=C1)[CH2:3]C(OC)=C[CH2:4]2
bonds: formed C1-C4, C2-C3
barrier: 39.2 ± 0.6 kcal/mol
reaction energy: -10.1 ± 0.6 kcal/mol

reactant: C(c1cccc[cH:1]1)=[CH2:2].C=C(OC)[CH:3]=C
product: C=C(OC)[C:3](=C)[CH2:2]/C=C1/C=CC=C[CH2:1]1
bonds: broken C3-H4; formed C1-H4, C2-C3
barrier: 53.8 ± 0.6 kcal/mol
reaction energy: +6.9 ± 0.6 kcal/mol

---

reactant: COc1ccc(C[CH:1](C)[CH2:2][NH2:3])cc1
product: COc1ccc(C[C:1](C)=[CH2:2])cc1.[NH3:3]
bonds: broken C1-H4, C2-N3; formed N3-H4
barrier: 75.8 ± 0.9 kcal/mol
reaction energy: +12.6 ± 0.9 kcal/mol

---

reactant: CC(C=[CH2:4])=[CH2:3].[CH2:1]=[CH2:2]
product: CC1=C[CH2:4][CH2:2][CH2:1][CH2:3]1
bonds: formed C1-C3, C2-C4
barrier: 24.0 ± 0.3 kcal/mol
reaction energy: -44.7 ± 0.3 kcal/mol

---

reactant: COC(C)S/C(=C/[NH2:1])O[CH:2]=S
product: CO[C@@H](C)SC1=C[NH2+:1][C@H:2]([S-])O1
bonds: formed N1-C2
barrier: 25.4 ± 0.8 kcal/mol
reaction energy: +22.0 ± 0.8 kcal/mol

reactant: COC(C)S/[C:1](=C/[NH2:2])O[CH:3]=[S:4]
product: CO[C@@H](C)S[C@:1]1(C=[NH:2])O[C@H:3]1[SH:4]
bonds: broken N2-H5; formed C1-C3, S4-H5
barrier: 31.5 ± 0.8 kcal/mol
reaction energy: +19.0 ± 0.8 kcal/mol

reactant: C[O:1][CH:2](S/C(=C/N)OC=S)[CH3:3]
product: C[OH:1].N/C=C(\OC=S)S[CH:2]=[CH2:3]
bonds: broken O1-C2, C3-H4; formed O1-H4
barrier: 71.5 ± 0.8 kcal/mol
reaction energy: +21.3 ± 0.8 kcal/mol